Computed reactant, transition state and product (electronic energies, gas phase; ±0.5 kcal/mol)

NB1CC1N → C=[B-](N)C=[NH2+] (ring opening)

Start (Å)
N -2.06 0.03 -0.07
B -0.73 -0.30 0.04
C 0.48 -1.06 -0.51
C 0.64 0.02 0.63
N 1.32 1.28 0.43
H -2.50 0.74 0.49
H -2.68 -0.42 -0.72
H 0.87 -0.78 -1.48
H 0.72 -2.08 -0.22
H 0.91 -0.44 1.58
H 0.87 1.83 -0.29
H 2.28 1.13 0.14

Saddle point (Å), 13 kcal/mol above the start
N -2.01 -0.28 0.25
B -0.67 -0.12 -0.13
C 0.25 -0.97 -0.94
C 0.51 0.41 0.66
N 1.43 1.34 0.25
H -2.42 0.21 1.02
H -2.64 -0.90 -0.22
H 1.17 -0.62 -1.38
H 0.10 -2.05 -1.01
H 0.68 0.04 1.67
H 1.32 1.69 -0.68
H 2.39 1.21 0.53

Product (Å), +11 kcal/mol from the start
N -1.80 -0.58 0.54
B -0.50 -0.29 -0.04
C 0.09 -0.88 -1.26
C 0.51 0.51 0.79
N 1.48 1.24 0.25
H -2.24 0.05 1.18
H -2.47 -1.12 0.03
H 1.13 -0.74 -1.53
H -0.40 -1.64 -1.87
H 0.51 0.53 1.87
H 1.55 1.28 -0.75
H 2.25 1.58 0.80

Bond lengths, start to saddle to product (Å; atoms in order): C3-C4 1.58, 2.13, 2.51